Isomers, calculated energies in kcal/mol (gas phase, electronic energies; best shapes found; machine-learned potential, ±0.6 kcal/mol)

isomer,energy
COC(Cl)/C=C(\C)F,0.0
CO/C=C\C(C)(F)Cl,1.3
CO[C@H]1[C@H](Cl)[C@@]1(C)F,16.4